Substituent effects on [R]CC#N with hydroxyborane, computed (gas phase, no zero-point energy; reactants and products apart; lowest routes found; ±0.5 kcal/mol)

R = ethyl: BO.CCCC#N → CCC(BO)C#N.[H][H]

| R | barrier (kcal/mol) | reaction energy (kcal/mol) |
|---|---|---|
| methylthio | 43 | 0 |
| ethyl | 44 | +3 |
| H | 45 | +2 |
| fluoromethyl | 45 | +1 |
| dimethylamino | 45 | +1 |
| cyclobutyl | 45 | +1 |
| trifluoromethoxy | 47 | +2 |